Calculated reactions (electronic energies, gas phase; relative to separate molecules; closed-shell steps only)

reaction, barrier (kcal/mol)
CC(=O)[C@H]1[CH-][N+]#C[C@H]1Cl -> CC(=O)C1C=NC=C1Cl | 13 ± 2
CC(=O)[C@H]1[CH-][N+]#C[C@H]1Cl -> C/C([O-])=C1\C[N+]#CC1Cl | 44 ± 2
OC1=C(CF)CNC1 -> C=C1CNCC1=O.F | 29 ± 1
OC1=C(CF)CNC1 -> CNCC(=C=O)CF | 85 ± 1
CCC1=NCCN=N1 -> C=N/N=C(/CC)N=C | 36 ± 1
CCC1=NCCN=N1 -> CCC1=NNCC=N1 | 40 ± 1
CCC1=NCCN=N1 -> CCC1=NN=CCN1 | 47 ± 1
CCC1=NCCN=N1 -> CCC1=NN2CC2N1 | 57 ± 1
CCC1=NCCN=N1 -> CCC1N2CC=NN12 | 57 ± 1
C/C=N/CSN.O=C=C1CNN1 -> C=CN(CSN)C1(C=O)CNN1 | 43 ± 2
C1=CCC1.CN([SiH2-])C=[NH2+] -> CN1[SiH2][C@H]2CC[C@H]2[C@@H]1N | 13 ± 1
C1=CCC1.CN([SiH2-])C=[NH2+] -> CN([SiH2-])C(=[NH2+])C1CCC1 | 87 ± 1
CN[SiH](C)CCN -> CN[Si]1(C)CCN1.[H][H] | 59 ± 1
CN[SiH](C)CCN -> C=C[SiH](C)NC.N | 63 ± 1
CN[SiH](C)CCN -> C/N=[SiH]/C.CCN | 83 ± 1
CN[SiH](C)CCN -> C.C/N=[SiH]\CCN | 84 ± 1
CN[SiH](C)CCN -> C=N.C[SiH2]CCN | 86 ± 1
CN[SiH](C)CCN -> C[Si](C)(N)CCN | 113 ± 2
CN[SiH](C)CCN -> CN[Si](C)(C)CN | 115 ± 2
CC12CCC1=NCCO2 -> C=C=NCCOC(=C)C | 61 ± 2
CC12CCC1=NCCO2 -> C=C.CC1=C=NCCO1 | 69 ± 1
CC12CCC1=NCCO2 -> CCC1=C(C)OCC=N1 | 72 ± 1
CC12CCC1=NCCO2 -> CC1=CC/C1=N/CCO | 76 ± 1
CC12CCC1=NCCO2 -> CC12CC=C1NCCO2 | 83 ± 1
NC#CC1=NC(=O)C1 -> C=C(C#CN)N=C=O | 25 ± 1
NC#CC1=NC(=O)C1 -> N=C=C=C1CC(=O)N1 | 46 ± 1
NC#CC1=NC(=O)C1 -> C=C=O.N#CC#CN | 48 ± 1
NC#CC1=NC(=O)C1 -> N=C=CC1=NC(=O)C1 | 75 ± 1
BOC(C)(O)N(C[SiH3])NC -> BOC(C)=O.CNNC[SiH3] | 42 ± 1
BOC(C)(O)N(C[SiH3])NC -> BOC(C)(O)N=C.CN[SiH3] | 45 ± 1
BOC(C)(O)N(C[SiH3])NC -> BOC(=O)N(C[SiH3])NC.C | 91 ± 1
CC(O)C1(C)C[SiH2]C1 -> CC1(C)C[SiH2]CC1O | 81 ± 1
CC(O)C1(C)C[SiH2]C1 -> C.CC1(C=O)C[SiH2]C1 | 89 ± 1
CC(O)C1(C)C[SiH2]C1 -> CC1C[SiH2]C1.CC=O | 89 ± 1
C=C1C2[NH+]([BH2-]C(C)(C)F)C12O -> C=C1C(=O)C1NBC(C)(C)F.[H][H] | 23 ± 1
O=CC1(S)OCC1=S -> O[C@H]1S[C@@]12OCC2=S | 33 ± 1
O=CC1(S)OCC1=S -> O=CC(=S)C(=S)CO | 35 ± 1
O=CC1(S)OCC1=S -> O=C[C@]12OC[C@@]1(S)S2 | 39 ± 1
O=CC1(S)OCC1=S -> O=CC(=S)OCC=S | 49 ± 2
O=CC1(S)OCC1=S -> OCC1=C(S)S1.[C-]#[O+] | 50 ± 1
O=CC1(S)OCC1=S -> [OH+]=CC1(S)OC=C1[S-] | 51 ± 1
O=CC1(S)OCC1=S -> O/C=C(/S)OC=C=S | 53 ± 1
O=CC1(S)OCC1=S -> C=O.S=C1COC1=S | 66 ± 1